[1,4] hydrogen shift, calculated reaction energy (gas phase, no zero-point energy; closed-shell steps only; machine-learned potential)

reaction energy in kJ/mol
CC(=O)C(=N)C(C)O | C=C([O-])C(=[NH2+])C(C)O | 102 ± 2
C=C(BC)NO | CB/C(C)=[NH+]/[O-] | -49 ± 2
COC(=C=S)C#CF | C=[O+]/C(C#CF)=C/[S-] | 104 ± 9
NC#CP(S)CO | NC=C=P(=S)CO | -2 ± 2
C=C/C(OC)=C(\Cl)Br | C=C[C-]([O+]=C)C(Cl)Br | 157 ± 3
NCC1=CN(S)C1O | NC[C@H]1C=[N+]([S-])[C@@H]1O | -38 ± 2
CN1COC1=C=O | C=[N+]1CO/C1=C\[O-] | 15 ± 2
BNC(=C=C(C)N)CO | BN/C(=C\C(C)=[NH2+])C[O-] | 133 ± 3
COC(C)(N)C#CO[SiH3] | COC(C)(N)/C=[C-]/[O+]=[SiH2] | 174 ± 9
CCC1=CCN(C)CC1=O | C=[N+]1CCC(CC)=C([O-])C1 | 189 ± 3